Calculated barriers for different R in [R]C(Cl)CO (loss of hydrogen chloride) (electronic energies, gas phase; products apart; closed-shell steps only; lowest routes found; ±1.8 kJ/mol)

R = trifluoromethoxy: OCC(Cl)OC(F)(F)F → Cl.FC(F)(F)OC1CO1

| R | barrier (kJ/mol) | reaction energy (kJ/mol) |
|---|---|---|
| aminomethyl | 251 | 134 |
| trifluoromethoxy | 238 | 117 |
| chloromethyl | 266 | 132 |
| methoxy | 178 | 128 |
| hydroxymethyl | 248 | 127 |
| methyl | 252 | 131 |